Calculated reactions and barriers (gas phase, electronic energies; products apart; closed-shell steps only; machine-learned potential, ±0.7 kcal/mol)

reactant: CCCC(=O)C(=O)[CH2:1][CH2:2][F:3]
product: CCCC(=O)C(=O)[CH:1]=[CH2:2].[FH:3]
bonds: broken C1-H4, C2-F3; formed F3-H4
barrier: 58.3 kcal/mol
reaction energy: +11.8 kcal/mol

reactant: C[CH2:3][CH2:1][C:2](=O)C(=O)CCF
product: C[CH:3]=[CH2:1].O=C(CCF)[CH:2]=O
bonds: broken C1-C2, C3-H4; formed C2-H4
barrier: 69.6 kcal/mol
reaction energy: +31.4 kcal/mol

reactant: CCCC(=O)C(=[O:1])[CH2:2]CF
product: CCCC(=O)/C([OH:1])=[CH:2]/CF
bonds: broken C2-H3; formed O1-H3
barrier: 73.2 kcal/mol
reaction energy: +2.1 kcal/mol

reactant: CC[CH2:1]C(C(=O)CCF)=[O:2]
product: CC/[CH:1]=C(/C(=O)CCF)[OH:2]
bonds: broken C1-H3; formed O2-H3
barrier: 74.7 kcal/mol
reaction energy: +1.0 kcal/mol

reactant: CC[CH2:1][C:2](=O)[C:3](=O)[CH2:4][CH2:5][F:6]
product: CC[CH:1]=[C:2]=O.[CH2:4]=[CH2:5].[FH:6].[O+]#[C-:3]
bonds: broken C1-H7, C2-C3, C3-C4, C5-F6; formed F6-H7
barrier: 82.0 kcal/mol
reaction energy: +44.9 kcal/mol

reactant: O=C(CC[CH3:3])[C:1](CCF)=[O:2]
product: O=C1CC[CH2:3][C:1]1(CCF)[OH:2]
bonds: broken C3-H4; formed C1-C3, O2-H4
barrier: 83.6 kcal/mol
reaction energy: -8.0 kcal/mol